Calculated reactions, lowest barriers found (electronic energies, gas phase; reactants and products apart; closed-shell steps only; machine-learned potential)

From CC1CB1O.S/C=C1\NP1

| product | barrier (eV) | reaction energy (eV) |
|---|---|---|
| CCCB(O)S/C=C1\NP1 | 0.46 ± 0.03 | -2.87 ± 0.03 |
| CC1C[B-]1(O)S/C=C1\[NH2+]P1 | 0.92 ± 0.03 | -0.56 ± 0.03 |


From CC/C(=C/N)C1CCCCO1

| product | barrier (eV) | reaction energy (eV) |
|---|---|---|
| CCC(=C/N)/C=C/CCCO | 3.15 ± 0.03 | +0.42 ± 0.03 |
| CCCCO/C=C(\C=N)CC | 3.44 ± 0.03 | +0.60 ± 0.03 |


From CCSC1=CNO1

| product | barrier (eV) | reaction energy (eV) |
|---|---|---|
| CCSC(=O)C=N | 0.68 ± 0.02 | -2.96 ± 0.02 |
| C=C.S=C1CNO1 | 1.83 ± 0.02 | +0.40 ± 0.02 |
| CC/[S+]=C1/C[N-]O1 | 2.03 ± 0.02 | +1.16 ± 0.02 |
| CCSC1[C]NO1 | 2.68 ± 0.02 | +1.29 ± 0.02 |


From CC1(N)OP1.N#C/C=C/O

| product | barrier (eV) | reaction energy (eV) |
|---|---|---|
| C[C@]1(N)OP[C@@H](O)[C@@H]1C#N | 1.08 ± 0.03 | -1.85 ± 0.03 |


From CB1SN(N)SC=C1Br

| product | barrier (eV) | reaction energy (eV) |
|---|---|---|
| CB(SN=[NH2+])/C(Br)=C\[S-] | 1.46 ± 0.03 | +0.94 ± 0.03 |
| CB(SN=N)C(Br)C=S | 1.62 ± 0.03 | +0.35 ± 0.03 |
| CB(S)/C(Br)=C\SN=N | 1.64 ± 0.09 | +0.12 ± 0.03 |


From CCC(C)C(=O)CC(C)C

| product | barrier (eV) | reaction energy (eV) |
|---|---|---|
| C/C=C(\O)CC(C)C.C=C | 2.73 ± 0.02 | +1.58 ± 0.02 |
| C/C=C/C.CC(C)CC=O | 3.40 ± 0.02 | +1.23 ± 0.02 |


From C=C1NSC1(Cl)C(C)=O

| product | barrier (eV) | reaction energy (eV) |
|---|---|---|
| C=C([NH+]=S)/C(Cl)=C(/C)[O-] | 1.13 ± 0.09 | +0.68 ± 0.09 |
| CC(=O)C(=S)C(=N)CCl | 1.87 ± 0.09 | -0.89 ± 0.03 |
| C=C=N.CC(=O)C(=S)Cl | 1.88 ± 0.03 | +0.50 ± 0.03 |
| C=C(O)C1(Cl)SNC1=C | 3.10 ± 0.03 | +0.53 ± 0.03 |


From F[C@H](CCl)[C@]12C[C@H]1N2

| product | barrier (eV) | reaction energy (eV) |
|---|---|---|
| C=CC(=N)C(F)CCl | 1.36 ± 0.02 | -1.78 ± 0.02 |
| C=C(C=N)C(F)CCl | 1.41 ± 0.03 | -1.84 ± 0.02 |
| F[C@H](CCl)[C@@H]1CC=N1 | 2.38 ± 0.02 | -1.30 ± 0.02 |
| C=C(F)[C@]12C[C@H]1N2.Cl | 3.12 ± 0.03 | +0.67 ± 0.02 |
| Cl.F[C@@H]1C[C@]12CC=N2 | 3.14 ± 0.02 | -0.02 ± 0.02 |